Ring closure (ring of 5), calculated (gas phase, no zero-point energy; closed-shell steps only)

(reaction energy; kcal/mol)
C=C(CS)C(=C=O)PC=N → C=C(CS)C1=[PH]=CNC1=O: -7 ± 1
C=N/C=C(/O)N=O → [O-][N+]1=C(O)C=NC1: -27 ± 1
C=C(N)C(=S)C=O → [NH2+]=C1COC=C1[S-]: +4 ± 1
C#CC(=N)[C@@](Cl)(OC)[C@@H](C)N → [CH-]=C1[NH2+][C@H](C)[C@](Cl)(OC)C1=N: +28 ± 1
C=C(C)N1COC1=C=CC → C/C=C1\C[C-](C)[N+]2=C1OC2: +18 ± 1
C#CN(CN)C(=C)C → CC1=[N+](CN)[C-]=CC1: +6 ± 1
N#CC(=S)C1=CCCO1 → [S-]C1=C=NC2CC[O+]=C12: +61 ± 2